[1,5] shift of a group, calculated (electronic energies, gas phase; closed-shell steps only)

barrier, reaction energy in kJ/mol
C=C1C=CN=C(Br)C1(C)SC>>C=C1C(C)=C(Br)N=CC1SC  123 ± 9  -8 ± 3
N=c1ccos1>>O=C/C=C1/NS1  156 ± 2  100 ± 2
CC(=C=C(N)S)/C(C)=C\NO>>C/C(C=N)=C(C)/C(O)=C(\N)S  169 ± 9  -231 ± 3
C=C/N=C\C(=O)OCC>>CCOC/C=N\C=C=O  210 ± 3  108 ± 3
O=C(Cl)C1=NOO1>>O=NC1=C(Cl)OO1  217 ± 9  186 ± 2
C#CC(=C)/N=C(/C)CO>>C#C/C(CO)=N/C(=C)C  237 ± 3  8 ± 3
CC(C)/C=C\N=O>>C/C=C/C=N\OC  254 ± 2  -28 ± 2
NN1CC1C#CC#CF>>NN1CC=C=C=C=C1F  267 ± 9  28 ± 3
C=C/C(=C/C=S)CO>>C=CC(=C)/C=C\SO  277 ± 9  40 ± 2
C=C/C(=N\OC)OC>>CC/C=C(\N=O)OC  287 ± 3  43 ± 2
CO/N=C(\C=O)CCNS>>CO/C=C(/CCNS)N=O  308 ± 3  85 ± 3
CC/C(=C/C=O)NC>>CCC(=N)/C=C\OC  331 ± 2  85 ± 2